Computed reactions and their energies (gas phase, no zero-point energy; products in contact; closed-shell steps only; ±0.5 kcal/mol)

reaction, reaction energy (kcal/mol)
C=[N+](C)CC(F)F -> C[N+]1(C)CC1(F)F | 21
C=[N+](C)CC(F)F -> C=[N+](C)/C=C\F.F | 15
C=[N+](C)CC(F)F -> C=[N+](C)/C=C/F.F | 16
C=[N+](C)CC(F)F -> C=[N+](C)C(C)(F)F | -2
C=[N+](C)CC(F)F -> C=[N+](C)C(F)CF | 9
C=[N+](C)CC(F)F -> C=NC.F[CH+]CF | 94